Calculated reactions, lowest barriers found (electronic energies, gas phase; reactants and products apart; closed-shell steps only; machine-learned potential)

product, barrier, reaction energy (kJ/mol)

C=C(CS)/C(N)=N/SC
C/[S+]=N/C(N)=C(/C)C[S-]	216 ± 9	179 ± 9
C/[S+]=N/C([NH-])=C(/C)CS	276 ± 3	189 ± 9
C.C=C(CS)C(=N)N=S	306 ± 3	183 ± 9


C/C=C1/ON(F)C1=C=S
C/C=C([O-])\C(C#[S+])=N\F	85 ± 9	-49 ± 9
C/C=C1/ON=C1C(F)=S	94 ± 3	-235 ± 3


C/N=C(\F)CO.CC(O)PN
CN[C@@](F)(CO)O[C@@H](C)PN	193 ± 3	-63 ± 3


C=C(COC)/N=C(\O)CN
COC/C(C)=N/C(=O)CN	108 ± 3	-26 ± 3


CCNC(=C=O)C(=O)SC
CCNC1(C=O)CSC1=O	189 ± 3	-5 ± 3
CC[NH+]=C=C([O-])C(=O)SC	189 ± 3	107 ± 3
CCN1C(=O)/C1=C(/O)SC	221 ± 3	156 ± 3
C=C.CSC(=O)C(=N)C=O	259 ± 3	86 ± 3
CC=N.CSC(O)=C=C=O	314 ± 3	138 ± 3


C[C@@H]1NC=C[Si@@H]1C
C=C[SiH](C)CC=N	312 ± 2	43 ± 2


CNN=C=NC(F)=C=C(C)C
CNN(C#N)C(F)=C=C(C)C	163 ± 9	-22 ± 3
C=N.CC(C)=C=C(F)NC#N	164 ± 3	-43 ± 3
C=C(C)C#CN=C=NNC.F	258 ± 3	66 ± 3


C[C@@]1(CON)O[C@@H]1N
CC(O)(C=N)CON	151 ± 2	-56 ± 2


O=C1OCC(Cl)S1
Cl.O=c1occs1	219 ± 2	46 ± 2
O=C=O.S=CCCl	236 ± 2	9 ± 2
O=C(S)O/C=C/Cl	309 ± 9	79 ± 2
O=C1OC(Cl)CS1	319 ± 2	-11 ± 2
O=COCC(=S)Cl	344 ± 2	74 ± 2
O=CSC(Cl)C=O	370 ± 2	89 ± 2
O[C-]1OC=C[S+]1Cl	463 ± 9	177 ± 2


C#CC1CC=N1
C#C/C=N/C=C	129 ± 2	-33 ± 2
C#C/C=N\C=C	153 ± 2	-34 ± 2
C=C1[C@H]2C=N[C@@H]12	321 ± 9	67 ± 2
[C-]#[N+]C(C)C#C	327 ± 2	-26 ± 2


C=C(F)/C=N/C.CN1C=NCC1
CN1C=C(F)CN2CCN(C)C12	113 ± 4	-66 ± 4
C/N=C/[C@@](C)(F)[C@@H]1N=CCN1C	146 ± 4	-88 ± 4
CN/C=C(/F)CC1CN(C)C=N1	179 ± 9	-89 ± 4


CCN1NC[C@@H](C)[C@@H]1C
C/C=N/[C@@H](C)[C@H](C)CN	294 ± 3	-54 ± 3
C=CN(CC)NCCC	458 ± 3	79 ± 3